Computed reactions and their energies (electronic energies, gas phase; from a machine-learned potential, ±0.8 kcal/mol)

Start: CS(=O)c1cc(C(F)(F)F)on1
* CS(=O)N=C=CC(=O)C(F)(F)F, reaction energy -7.1 kcal/mol
* [CH2-][S+](O)c1cc(C(F)(F)F)on1, reaction energy 29.4 kcal/mol  ([1,3] hydrogen shift)